Easiest reactions found, calculated (gas phase, no zero-point energy; products apart; closed-shell steps only; machine-learned potential)

# N#CC(N)(CC1CC1)c1ccc(N)cc1

| product | barrier (kJ/mol) | reaction energy (kJ/mol) | kind |
|---|---|---|---|
| C=CCCC(N)(C#N)c1ccc(N)cc1 | 307 ± 4 | -19 ± 4 |  |

# C#COC1=C([NH-])C(=[NH2+])C1

| product | barrier (kJ/mol) | reaction energy (kJ/mol) | kind |
|---|---|---|---|
| C#COC1=C(N)C(=N)C1 | 52 ± 3 | -127 ± 3 | [1,4] hydrogen shift |
| NC12CC1=C2NC=C=O | 198 ± 3 | -55 ± 3 |  |
| C#COC1C=C(N)C1=N | 234 ± 9 | -133 ± 3 | [1,2] hydrogen shift |
| C#COC1CC(=N)C1=N | 236 ± 3 | -115 ± 3 | [1,4] hydrogen shift |

# N#CC(N)(S)CCc1ccccc1

| product | barrier (kJ/mol) | reaction energy (kJ/mol) | kind |
|---|---|---|---|
| N#CC([NH3+])([S-])CCc1ccccc1 | 135 ± 4 | 85 ± 4 | [1,3] hydrogen shift |
| C#N.NC(=S)CCc1ccccc1 | 195 ± 4 | 16 ± 4 | loss of hydrogen cyanide |

# C#C[C@H]1C(Br)=C(C)[C@@H]1C

| product | barrier (kJ/mol) | reaction energy (kJ/mol) | kind |
|---|---|---|---|
| C#C/C=C(Br)/C(C)=C/C | 129 ± 3 | -22 ± 3 | ring opening |
| C=C1[C@H](C)[C@H]2C(=C)[C@@]12Br | 257 ± 3 | 32 ± 3 |  |
| C#CC(CC)C(Br)=C=C | 336 ± 9 | 59 ± 3 |  |

# C=C(C)CC(N)(C#N)OC

| product | barrier (kJ/mol) | reaction energy (kJ/mol) | kind |
|---|---|---|---|
| C=C(C)CC(=N)C#N.CO | 236 ± 3 | 65 ± 3 | loss of methanol |
| C=C(C)CC(N)=C=N.C=O | 249 ± 3 | 170 ± 3 | loss of formaldehyde |
| COC1(C#N)CC(C)(C)N1 | 297 ± 3 | 8 ± 3 |  |
| C=C(C)C.COC(=N)C#N | 453 ± 3 | 48 ± 3 |  |

# FCC1(Cl)CCCS1

| product | barrier (kJ/mol) | reaction energy (kJ/mol) | kind |
|---|---|---|---|
| Cl.FCC1=CCCS1 | 158 ± 2 | 72 ± 2 | loss of hydrogen chloride |
| Cl.F/C=C1\CCCS1 | 165 ± 2 | 74 ± 2 | loss of hydrogen chloride |
| FC1(Cl)CCCSC1 | 262 ± 2 | -25 ± 2 |  |
| FC/C(Cl)=C/CCS | 297 ± 9 | 80 ± 2 |  |
| F/C=C(\Cl)CCCS | 316 ± 9 | 88 ± 2 |  |
| C=CCC(S)(Cl)CF | 332 ± 9 | 93 ± 2 |  |